Calculated reactions, lowest barriers found (gas phase, electronic energies; products apart; closed-shell steps only)

Start: CC1=NCSC1C
- C=NC(C)C(C)=S: barrier 67 ± 1 kcal/mol, ΔE = 23 ± 1 kcal/mol
- C=N/C(C)=C(/C)S: barrier 70 ± 1 kcal/mol, ΔE = 22 ± 1 kcal/mol
- C=C1NCSC1C: barrier 72 ± 1 kcal/mol, ΔE = 12 ± 1 kcal/mol
- C=NC(C)(C)C=S: barrier 73 ± 1 kcal/mol, ΔE = 28 ± 1 kcal/mol
- C[C-]1[NH+]=CSC1C: barrier 74 ± 1 kcal/mol, ΔE = 40 ± 1 kcal/mol
- C.Cc1cscn1: barrier 76 ± 1 kcal/mol, ΔE = 1 ± 1 kcal/mol

Start: C#CCC1CCSCO1
- C#CCC(CC)OC=S: barrier 76 ± 2 kcal/mol, ΔE = 4 ± 1 kcal/mol
- C#CCC(C=C)OCS: barrier 77 ± 2 kcal/mol, ΔE = 21 ± 1 kcal/mol
- C#CC/C=C/CSCO: barrier 80 ± 1 kcal/mol, ΔE = 13 ± 1 kcal/mol

Start: C[C@H]1O[C@]2(C)CC[C@H]1S2
- C[C-]1CCC2C(C)O[S+]12: barrier 62 ± 1 kcal/mol, ΔE = 45 ± 1 kcal/mol
- C=C[C@H]1CC[C@@](C)(O)S1: barrier 64 ± 1 kcal/mol, ΔE = 8 ± 1 kcal/mol
- C=C1CC[C@H]([C@@H](C)O)S1: barrier 68 ± 1 kcal/mol, ΔE = 7 ± 1 kcal/mol
- CCOC1(C)CC=CS1: barrier 77 ± 2 kcal/mol, ΔE = 16 ± 1 kcal/mol